Computed reactions, easiest found (gas phase, electronic energies; relative to separate molecules; products apart, ions in contact)

Start: C=C(O)C1(PC)BCC1

| product | barrier (kcal/mol) | reaction energy (kcal/mol) |
|---|---|---|
| CPC1=C(O)CBCC1 | 21.3 ± 0.6 | -28.0 ± 0.6 |
| C=C=C(CCBO)PC | 25.5 ± 0.6 | -31.0 ± 0.6 |
| C/C(O)=C1\BCC1.C=P | 37.9 ± 0.6 | 25.5 ± 0.6 |
| C=C1OBCCC1PC | 52.7 ± 0.7 | -53.1 ± 0.6 |
| CPC1(C(C)=O)BCC1 | 56.5 ± 0.7 | -11.9 ± 0.6 |

Start: C[C@]1(Cl)C(O)=N[C@H]1N

| product | barrier (kcal/mol) | reaction energy (kcal/mol) |
|---|---|---|
| C/C(Cl)=C(O)/N=C/N | 27.4 ± 0.6 | -5.4 ± 0.6 |
| C/C(Cl)=C(O)\N=C/N | 42.3 ± 0.6 | -8.0 ± 0.6 |
| C[C@]1(Cl)C(=O)N[C@H]1N | 48.2 ± 0.6 | -15.8 ± 0.6 |
| C[C@@]1([C@@H](N)Cl)N=C1O | 48.6 ± 0.6 | 19.4 ± 0.6 |
| C/C(Cl)=C/N.N#CO | 51.4 ± 0.6 | 16.8 ± 0.6 |
| C=C1C(O)=NC1N.Cl | 59.2 ± 0.6 | 20.5 ± 0.6 |
| CC(Cl)(C=N)C(=N)O | 73.2 ± 0.6 | -8.9 ± 0.6 |
| C[C@@H](Cl)[C@H](N)N=C=O | 75.4 ± 0.6 | -22.8 ± 0.6 |

Start: OON(O)C=S

| product | barrier (kcal/mol) | reaction energy (kcal/mol) |
|---|---|---|
| O.O=[N+]([O-])C=S | 8.5 ± 2.1 | -46.0 ± 0.4 |

Start: O=NC1=CC(C#CCl)=CC1

| product | barrier (kcal/mol) | reaction energy (kcal/mol) |
|---|---|---|
| O=NC1=CCC(C#CCl)=C1 | 26.5 ± 2.1 | -2.4 ± 2.1 |
| O=NC1C=CC(C#CCl)=C1 | 31.1 ± 2.1 | 4.3 ± 2.1 |
| ClC#CC1=CC2=NOC1C2 | 62.2 ± 2.1 | 55.2 ± 2.1 |

Start: C[C@H](O)[C@@](C)(NCl)C(=N)O

| product | barrier (kcal/mol) | reaction energy (kcal/mol) |
|---|---|---|
| C/C(NCl)=C(\N)O.CC=O | 42.7 ± 0.7 | 24.0 ± 0.7 |
| C[C@@H]1O[C@@](N)(O)[C@]1(C)NCl | 54.9 ± 0.7 | 7.1 ± 0.7 |
| C[C@H](O)[C@](C)(C#N)NCl.O | 67.9 ± 0.7 | 9.7 ± 0.7 |
| C=CC(C)(NCl)C(=N)O.O | 77.5 ± 0.7 | 16.9 ± 0.7 |

Start: O[C@H]1C(=S)[C@@H]1Cl.SC1=NCCS1

| product | barrier (kcal/mol) | reaction energy (kcal/mol) |
|---|---|---|
| O[C@@H]1[C@@H](Cl)[C@@]1(S)[C@]1(S)N=CCS1 | 28.6 ± 0.9 | -28.5 ± 0.8 |

Start: CC[C@H](N)P[C@@H](C)Cl

| product | barrier (kcal/mol) | reaction energy (kcal/mol) |
|---|---|---|
| C/C=P/C([NH3+])CC.[Cl-] | 39.4 ± 0.6 | 6.9 ± 0.6 |
| C=CPC(N)CC.Cl | 47.1 ± 0.6 | 19.4 ± 0.6 |
| CC=[PH](Cl)C(N)CC | 50.6 ± 0.6 | 9.4 ± 0.6 |
| CC(P)Cl.CCC=N | 55.9 ± 0.6 | 19.7 ± 0.6 |
| C/C=C/PC(C)Cl.N | 71.8 ± 0.6 | 12.4 ± 0.6 |
| CC.CC(Cl)PC=N | 105.9 ± 0.6 | 20.3 ± 0.6 |

Start: C=CC1=P(C)=C1

| product | barrier (kcal/mol) | reaction energy (kcal/mol) |
|---|---|---|
| C=PC=C=CC | 40.5 ± 0.5 | 2.2 ± 0.4 |
| C=C=C=CPC | 62.7 ± 2.0 | 9.7 ± 0.5 |
| CP1C2=CCC21 | 65.2 ± 0.4 | 37.0 ± 0.4 |
| CC/C=C1C=P/1 | 69.5 ± 0.5 | 5.5 ± 0.4 |
| C=CC(=C)P=C | 69.6 ± 0.4 | -7.8 ± 0.4 |
| C.C=C=C1C=P1 | 83.6 ± 0.4 | 37.6 ± 0.4 |

Start: C/C=C1/COP1.O=c1oocc1[SiH3]

| product | barrier (kcal/mol) | reaction energy (kcal/mol) |
|---|---|---|
| C/C=C1/COP1OC1OOC=C1[SiH3] | 44.7 ± 0.9 | -15.8 ± 0.9 |

Start: C#CC(=C)N=O.O=C(O)C1NO1

| product | barrier (kcal/mol) | reaction energy (kcal/mol) |
|---|---|---|
| O=NC1=C=C[C@](O)([C@@H]2NO2)OC1 | 39.9 ± 0.8 | 19.0 ± 0.9 |
| O=NC1=C=CO[C@](O)([C@H]2NO2)C1 | 47.9 ± 0.9 | 16.4 ± 2.2 |
| C=C=C(CC1(C(=O)O)NO1)N=O | 66.6 ± 0.8 | -30.7 ± 0.8 |

Start: CC1(C2=C(F)OC2)CO1

| product | barrier (kcal/mol) | reaction energy (kcal/mol) |
|---|---|---|
| C=C(C(=O)F)C1(C)CO1 | 24.8 ± 0.6 | -39.9 ± 0.6 |
| C=C(CO)C1=C(F)OC1 | 52.9 ± 0.7 | -10.8 ± 0.6 |
| C/C(C=O)=C1\COC1F | 62.3 ± 2.1 | -28.8 ± 0.6 |

Start: NC(F)(F)C(=O)N=O

| product | barrier (kcal/mol) | reaction energy (kcal/mol) |
|---|---|---|
| N=C(F)F.O=C=NO | 35.5 ± 2.1 | 0.2 ± 2.1 |
| NC(F)(F)[N+]([O-])=C=O | 43.5 ± 2.1 | 11.3 ± 2.1 |
| F.N=C(F)C(=O)N=O | 56.5 ± 2.1 | 15.2 ± 2.1 |